Lowest calculated barriers found (gas phase, no zero-point energy)

reactant: CB(C)N1ONC1=O
product: CB(C)/N=C(\[O-])[NH+]=O
barrier: 127 ± 9 kJ/mol
reaction energy: 71 ± 9 kJ/mol

reactant: CB(C)N1ONC1=O
product: CB(C)[N+](=O)C(=N)[O-]
barrier: 134 ± 9 kJ/mol
reaction energy: 95 ± 9 kJ/mol

reactant: CB(C)N1ONC1=O
product: CB(C)NON=C=O
barrier: 220 ± 2 kJ/mol
reaction energy: 36 ± 2 kJ/mol

reactant: CB(C)N1ONC1=O
product: CB1ONC(=O)N1C
barrier: 249 ± 2 kJ/mol
reaction energy: -355 ± 2 kJ/mol

reactant: CB(C)N1ONC1=O
product: CB(C)N1ON=C1O
barrier: 301 ± 2 kJ/mol
reaction energy: 51 ± 2 kJ/mol